Ring closure (ring of 6): 4 computed examples (electronic energies, gas phase; from a machine-learned potential, ±0.03 eV)

(reaction energy, barrier; eV)
C#C/N=C(/CNS)C(=C)Cl>>SNCC1=C(Cl)CC=C=N1  0.08  1.49
B/C(N)=C(/CC=O)OC(C)=S>>CC1=[S+][BH2-]C(N)=C(CC=O)O1  -0.67  0.27
C=CNC(=O)C(F)=C=O>>O=C1[NH+]=CCC([O-])=C1F  -0.12  0.72
COCO[N+](=O)/C=C/[Si](C)(C)C>>C[O+]1CO[N+]([O-])=CC1[Si](C)(C)C  0.71  0.97